Calculated reaction path (gas phase, no zero-point energy; machine-learned potential, ±3 kJ/mol)

C=C=C(C)C1=CCC1(O)F → C=C=C(C)C1=CCC1=O.F (loss of hydrogen fluoride)

19
reactant, positions in Å
C 3.09 -0.74 1.07
C 2.05 -0.19 0.49
C 1.00 0.35 -0.08
C 1.09 1.60 -0.91
C -0.31 -0.28 0.06
C -0.84 -1.33 0.71
C -2.26 -1.13 0.20
C -1.65 0.10 -0.53
O -2.09 1.36 -0.18
F -1.72 -0.02 -1.91
H 3.38 -0.47 2.07
H 3.69 -1.48 0.55
H 0.46 2.38 -0.48
H 2.11 1.96 -0.97
H 0.72 1.41 -1.92
H -0.42 -2.07 1.38
H -3.00 -0.87 0.96
H -2.64 -1.89 -0.47
H -3.01 1.44 -0.45

19
transition state, 163 kJ/mol above the reactant
C 3.10 -0.69 1.05
C 2.04 -0.16 0.51
C 0.97 0.38 -0.03
C 1.00 1.63 -0.87
C -0.33 -0.26 0.16
C -0.81 -1.41 0.70
C -2.27 -1.15 0.36
C -1.70 0.18 -0.14
O -2.22 1.35 -0.19
F -1.95 0.17 -2.02
H 3.43 -0.41 2.04
H 3.69 -1.43 0.52
H 0.39 2.41 -0.41
H 2.02 1.99 -0.97
H 0.58 1.43 -1.85
H -0.32 -2.23 1.22
H -2.96 -1.05 1.20
H -2.69 -1.77 -0.42
H -2.33 1.16 -1.30

19
product, -22 kJ/mol relative to the reactant
C 3.11 -0.76 0.99
C 2.01 -0.25 0.49
C 0.90 0.24 -0.01
C 0.88 1.46 -0.89
C -0.37 -0.42 0.29
C -0.78 -1.43 1.09
C -2.25 -1.38 0.71
C -1.77 -0.23 -0.19
O -2.35 0.51 -0.95
F -1.74 2.55 -2.51
H 3.48 -0.44 1.96
H 3.68 -1.50 0.45
H 0.25 2.24 -0.47
H 1.89 1.86 -1.01
H 0.48 1.23 -1.87
H -0.23 -2.06 1.78
H -2.94 -1.09 1.50
H -2.64 -2.24 0.18
H -1.95 1.83 -1.96

Bond lengths, start to saddle to product (Å; atoms in order): C8–F10 1.39, 1.90, 3.62; O9–H19 0.96, 1.13, 1.71; F10–H19 2.43, 1.28, 0.93


CCB1CC1 → C=CBCC

14
reactant, positions in Å
C 1.21 -0.11 1.70
C 0.16 -0.84 0.86
B -0.36 -0.09 -0.39
C -0.29 1.10 -1.34
C -1.29 -0.06 -1.60
H 0.81 0.82 2.11
H 1.56 -0.72 2.54
H 2.08 0.15 1.10
H 0.56 -1.80 0.50
H -0.70 -1.12 1.47
H -0.71 2.05 -1.05
H 0.53 1.20 -2.04
H -2.34 0.16 -1.47
H -1.09 -0.70 -2.45

14
transition state, 165 kJ/mol above the reactant
C 1.28 -0.16 1.66
C 0.24 -0.77 0.71
B -0.18 0.17 -0.46
C -0.80 1.26 -1.25
C -1.45 0.03 -1.57
H 0.91 0.77 2.10
H 1.51 -0.84 2.48
H 2.20 0.07 1.14
H 0.63 -1.70 0.29
H -0.66 -1.04 1.26
H -0.52 2.12 -1.83
H 0.71 0.79 -1.09
H -2.31 -0.22 -0.95
H -1.43 -0.43 -2.55

14
product, -42 kJ/mol relative to the reactant
C 1.16 -0.17 1.87
C 0.38 -0.52 0.61
B 0.44 0.53 -0.55
C -0.63 0.65 -1.66
C -1.81 0.01 -1.62
H 0.73 0.68 2.39
H 1.18 -1.00 2.57
H 2.19 0.09 1.63
H 0.81 -1.42 0.16
H -0.65 -0.80 0.86
H -0.46 1.29 -2.52
H 1.40 1.25 -0.61
H -2.07 -0.64 -0.79
H -2.56 0.11 -2.39

Changing bonds at start, saddle and product (Å; atoms numbered as listed): B3–C5 1.53, 1.69, 2.55; C4–H12 1.08, 1.60, 2.37; B3–H12 2.28, 1.25, 1.20


C=C1NC(SC#CCS)O1 → C=C([O-])/[NH+]=C/SC#CCS (ring opening)

17
reactant, positions in Å
C 1.30 1.13 -3.97
C 1.05 0.69 -2.75
N 1.31 -0.49 -2.01
C 0.51 0.10 -0.95
S -1.11 -0.69 -0.68
C -1.12 -0.77 1.00
C -1.14 -0.85 2.21
C -1.19 -0.90 3.66
S -0.46 0.57 4.45
O 0.42 1.33 -1.69
H 0.98 2.11 -4.27
H 1.84 0.50 -4.66
H 1.01 -1.37 -2.40
H 0.99 0.22 0.02
H -0.61 -1.74 4.04
H -2.21 -1.03 4.00
H -1.27 1.46 3.87

17
transition state, 117 kJ/mol above the reactant
C 1.58 1.27 -3.88
C 0.94 1.04 -2.71
N 0.78 -0.26 -2.15
C 0.12 0.00 -1.00
S -1.22 -1.03 -0.62
C -1.16 -1.02 1.06
C -1.12 -1.07 2.27
C -1.04 -1.11 3.72
S -0.25 0.37 4.42
O 0.34 1.83 -1.86
H 1.54 2.26 -4.31
H 2.19 0.51 -4.33
H 0.61 -1.09 -2.69
H 0.57 0.53 -0.17
H -0.41 -1.94 4.04
H -2.02 -1.25 4.15
H -1.17 1.24 3.98

17
product, 12 kJ/mol relative to the reactant
C 1.26 1.46 -3.85
C 0.99 1.36 -2.51
N 0.44 -0.02 -2.21
C 0.12 -0.29 -0.99
S -0.52 -1.81 -0.49
C -0.71 -1.52 1.15
C -0.86 -1.37 2.34
C -1.03 -1.12 3.76
S -0.22 0.43 4.28
O 1.07 2.08 -1.52
H 1.66 2.38 -4.24
H 1.08 0.63 -4.51
H 0.33 -0.70 -2.95
H 0.29 0.52 -0.29
H -0.54 -1.90 4.34
H -2.08 -1.10 4.04
H -0.98 1.23 3.53

Bond lengths, start to saddle to product (Å; atoms in order): C4–O10 1.43, 2.03, 2.61